CC(=O)OC1CS1 with 6 partners: lowest calculated barriers found (gas phase, electronic energies; relative to separate molecules; ±0.7 kcal/mol)

- formic acid → C[C@@](O)(OC=O)O[C@@H]1CS1 (barrier 15.7 kcal/mol, reaction energy +1.1 kcal/mol)
- hydrogen chloride → C[C@@](O)(Cl)O[C@@H]1CS1 (barrier 23.3 kcal/mol, reaction energy +2.4 kcal/mol)
- phenol → C[C@@](O)(O[C@@H]1CS1)[C@H]1C=CC=CC1=O (barrier 34.7 kcal/mol, reaction energy +17.4 kcal/mol)
- hydroxylamine → C[C@@](O)(NO)O[C@H]1CS1 (barrier 34.9 kcal/mol, reaction energy -3.5 kcal/mol)
- ethanol → CCOC(CS)OC(C)=O (barrier 35.7 kcal/mol, reaction energy -23.4 kcal/mol)
- hydrogen cyanide → C=C(OC=N)OC1CS1 (barrier 44.9 kcal/mol, reaction energy +19.8 kcal/mol)